Easiest reactions found, calculated (electronic energies, gas phase; reactants and products apart; ±0.7 kcal/mol)

reactant: C#N.COC(=O)/C=C/NC(C)=O
product: COC(=O)C(C=N)/C=N/C(C)=O
barrier: 31.6 kcal/mol
reaction energy: 4.2 kcal/mol

reactant: C#N.COC(=O)/C=C/NC(C)=O
product: COC1=CC(NC(C)=O)N=CO1
barrier: 35.8 kcal/mol
reaction energy: 7.0 kcal/mol

reactant: C#N.COC(=O)/C=C/NC(C)=O
product: COC(=O)/C=C/N(C=N)C(C)=O
barrier: 69.2 kcal/mol
reaction energy: -4.8 kcal/mol


reactant: C#N.COC(=O)/C=C/c1ccc(Cl)cc1
product: COC(=O)[C@@H]1C=C2C=CC(Cl)=C[C@@H]2C=N1
barrier: 40.0 kcal/mol
reaction energy: 9.9 kcal/mol

reactant: C#N.COC(=O)/C=C/c1ccc(Cl)cc1
product: COC(=O)/C=C/[C@]12C=C[C@](Cl)(C=C1)N=C2
barrier: 48.4 kcal/mol
reaction energy: 28.6 kcal/mol

reactant: C#N.COC(=O)/C=C/c1ccc(Cl)cc1
product: COC(=O)C(C#N)/C=C1/C=CC(Cl)=CC1
barrier: 51.3 kcal/mol
reaction energy: 9.3 kcal/mol

reactant: C#N.COC(=O)/C=C/c1ccc(Cl)cc1
product: COC(=O)C/C=C1/C=CC(Cl)=CC1C#N
barrier: 53.4 kcal/mol
reaction energy: 7.4 kcal/mol

reactant: C#N.COC(=O)/C=C/c1ccc(Cl)cc1
product: COC(=O)/C=C/[C@H]1C=C[C@](Cl)(C#N)C=C1
barrier: 61.9 kcal/mol
reaction energy: 15.9 kcal/mol


reactant: C#N.CO/C=C/C(=O)OC
product: [C-]#[N+]C(CC(=O)OC)OC
barrier: 48.4 kcal/mol
reaction energy: -3.2 kcal/mol

reactant: C#N.CO/C=C/C(=O)OC
product: CO/C=C/C1(O)N=CCO1
barrier: 71.0 kcal/mol
reaction energy: 0.3 kcal/mol

reactant: C#N.CO/C=C/C(=O)OC
product: COC/C=C(/OC)OC#N
barrier: 73.2 kcal/mol
reaction energy: 27.9 kcal/mol

reactant: C#N.CO/C=C/C(=O)OC
product: C/N=C\C(C=O)C(=O)OC
barrier: 79.0 kcal/mol
reaction energy: -12.3 kcal/mol

reactant: C#N.CO/C=C/C(=O)OC
product: COCC(C#N)C(=O)OC
barrier: 84.2 kcal/mol
reaction energy: -18.2 kcal/mol


reactant: C#N.COC(=O)/C=C\N
product: CO/C(O)=C/C(N)C#N
barrier: 42.8 kcal/mol
reaction energy: 7.9 kcal/mol

reactant: C#N.COC(=O)/C=C\N
product: COC(=O)[C@@H]1C=N[C@@H]1N
barrier: 51.0 kcal/mol
reaction energy: 10.0 kcal/mol

reactant: C#N.COC(=O)/C=C\N
product: C=NC(C=N)C(=O)OC
barrier: 55.1 kcal/mol
reaction energy: 10.8 kcal/mol


reactant: C#N.COC(=O)/C=C\C1CO1
product: COC(=O)C(C=N)/C=C1/CO1
barrier: 49.2 kcal/mol
reaction energy: 1.9 kcal/mol


reactant: C#N.COC(=O)/C=C/c1ccc(F)cc1
product: COC(=O)[C@@H]1C=C2C=CC(F)=C[C@@H]2C=N1
barrier: 40.1 kcal/mol
reaction energy: 9.9 kcal/mol

reactant: C#N.COC(=O)/C=C/c1ccc(F)cc1
product: CO/C(O)=C/C(C#N)c1ccc(F)cc1
barrier: 41.6 kcal/mol
reaction energy: 0.5 kcal/mol


reactant: C#N.COC(=O)/C=C/C=O
product: COC(=O)C1C=COC=N1
barrier: 29.7 kcal/mol
reaction energy: -13.5 kcal/mol

reactant: C#N.COC(=O)/C=C/C=O
product: COC(=O)C(C=N)C=C=O
barrier: 46.3 kcal/mol
reaction energy: -5.8 kcal/mol

reactant: C#N.COC(=O)/C=C/C=O
product: C=NC(C=C=O)C(=O)OC
barrier: 48.8 kcal/mol
reaction energy: 2.1 kcal/mol


reactant: C#N.COC(=O)/C=C/C(F)(F)F
product: COC1=CC(C(F)(F)F)N=CO1
barrier: 37.0 kcal/mol
reaction energy: -0.8 kcal/mol

reactant: C#N.COC(=O)/C=C/C(F)(F)F
product: CO/C(O)=C/C(C#N)C(F)(F)F
barrier: 44.9 kcal/mol
reaction energy: -4.0 kcal/mol

reactant: C#N.COC(=O)/C=C/C(F)(F)F
product: COC(=C=CC(F)(F)F)OC=N
barrier: 59.9 kcal/mol
reaction energy: 36.4 kcal/mol

reactant: C#N.COC(=O)/C=C/C(F)(F)F
product: COC(=O)[C@@H]1C=N[C@H]1C(F)(F)F
barrier: 74.1 kcal/mol
reaction energy: 0.9 kcal/mol

reactant: C#N.COC(=O)/C=C/C(F)(F)F
product: COC(=O)CC(C#N)C(F)(F)F
barrier: 82.6 kcal/mol
reaction energy: -27.1 kcal/mol

reactant: C#N.COC(=O)/C=C/C(F)(F)F
product: COC(=O)C(C#N)CC(F)(F)F
barrier: 83.3 kcal/mol
reaction energy: -27.0 kcal/mol


reactant: C#N.CC/C=C/C(=O)OC
product: C/C=C/C(C=N)C(=O)OC
barrier: 35.2 kcal/mol
reaction energy: -5.8 kcal/mol

reactant: C#N.CC/C=C/C(=O)OC
product: CCC1C=C(OC)OC=N1
barrier: 36.4 kcal/mol
reaction energy: 2.7 kcal/mol

reactant: C#N.CC/C=C/C(=O)OC
product: CCC(C#N)/C=C(\O)OC
barrier: 40.0 kcal/mol
reaction energy: -1.3 kcal/mol

reactant: C#N.CC/C=C/C(=O)OC
product: C=NC(/C=C/C)C(=O)OC
barrier: 43.8 kcal/mol
reaction energy: 3.3 kcal/mol

reactant: C#N.CC/C=C/C(=O)OC
product: CCC1C=NOC(OC)=C1
barrier: 49.8 kcal/mol
reaction energy: 35.6 kcal/mol

reactant: C#N.CC/C=C/C(=O)OC
product: CCC=C=C(OC)OC=N
barrier: 61.9 kcal/mol
reaction energy: 37.2 kcal/mol

reactant: C#N.CC/C=C/C(=O)OC
product: CCC/C=C(/OC)OC#N
barrier: 72.5 kcal/mol
reaction energy: 22.2 kcal/mol


reactant: COC(=O)/C=C\Cl.F
product: COC(O)(F)/C=C\Cl
barrier: 33.5 kcal/mol
reaction energy: 3.5 kcal/mol

reactant: COC(=O)/C=C\Cl.F
product: CO.O=C(F)/C=C\Cl
barrier: 38.9 kcal/mol
reaction energy: 10.8 kcal/mol

reactant: COC(=O)/C=C\Cl.F
product: COC(=O)CC(F)Cl
barrier: 50.5 kcal/mol
reaction energy: -16.5 kcal/mol

reactant: COC(=O)/C=C\Cl.F
product: COC(=O)C(F)CCl
barrier: 57.2 kcal/mol
reaction energy: -11.4 kcal/mol


reactant: COC(=O)/C=C/c1ccc(C#N)cc1.F
product: CO/C(O)=C/C(F)c1ccc(C#N)cc1
barrier: 30.8 kcal/mol
reaction energy: 14.6 kcal/mol

reactant: COC(=O)/C=C/c1ccc(C#N)cc1.F
product: COC(=O)CC(F)c1ccc(C#N)cc1
barrier: 48.0 kcal/mol
reaction energy: -9.6 kcal/mol


reactant: COC(=O)/C=C/N.F
product: COC(O)(F)/C=C/N
barrier: 31.8 kcal/mol
reaction energy: 8.5 kcal/mol

reactant: COC(=O)/C=C/N.F
product: COC(=O)CC(N)F
barrier: 32.5 kcal/mol
reaction energy: -12.0 kcal/mol

reactant: COC(=O)/C=C/N.F
product: CO.N/C=C/C(=O)F
barrier: 41.4 kcal/mol
reaction energy: 8.8 kcal/mol

reactant: COC(=O)/C=C/N.F
product: CO/C(O)=C\C=N.F
barrier: 58.9 kcal/mol
reaction energy: 27.6 kcal/mol

reactant: COC(=O)/C=C/N.F
product: COC(=O)C(F)CN
barrier: 64.9 kcal/mol
reaction energy: -0.4 kcal/mol